Isomers by computed energy, kcal/mol (electronic energies, gas phase; best shapes found; ±0.6 kcal/mol)

CN[C@@]1(C)S[C@]1(C)Br  0.0
C=C(Br)C(C)(S)NC  8.2
C=C(Br)C(C)([S-])[NH2+]C  21.2